Addition, calculated (gas phase, electronic energies; relative to separate molecules; closed-shell steps only)

(barrier, reaction energy; kcal/mol)
C/C(Cl)=C\P.NC(O)CN=O | C/C(Cl)=C\P[NH+]([O-])CC(N)O | 13 ± 1 | -17 ± 1
CC(=O)OS.O/C=N\O | CC(=O)OSC(O)NO | 19 ± 1 | -8 ± 1
C#CC(=N)SC.CB1CC=CC1 | C=C(C(=N)SC)C1C=CB(C)C1 | 26 ± 1 | -45 ± 1
C#CC(=N)SC.CB1CC=CC1 | CSC(=N)/C=C/C1C=CB(C)C1 | 27 ± 1 | -45 ± 1
NC1C=C(O)C1.O=NCS | NC1=CC(O)(ONCS)C1 | 27 ± 1 | -31 ± 1
CC(S)C#CF.CCC(Cl)=C=O | CCC(Cl)(C=O)C(F)=C=C(C)S | 32 ± 1 | -49 ± 1
CSC(C)S.S=C=C=CCl | C[SH+]C(C)SSC#C[CH-]Cl | 39 ± 1 | 33 ± 1
N=CNC(F)Cl.O=CC(O)C=O | O=C[C@@H](O)[C@@H](O)N/C=N\[C@@H](F)Cl | 42 ± 1 | -14 ± 1
CC(Br)C#CN.NOC(O)CF | C[C@@H](Br)[C@H]([C]N)[C@H](F)[C@@H](O)ON | 57 ± 2 | -8 ± 1
NNC1=C(F)C1.O=C1C2CN12 | O[C@@]1([NH2+]NC2=C(F)C2)[C@@H]2[CH-]N21 | 69 ± 1 | 68 ± 1